Easiest reactions found, calculated (electronic energies, gas phase)

**CCC(=S)C(Cl)=C=C=C=O**
  CC1S/C1=C(\Cl)C=C=C=O   barrier 36.0 ± 0.8 kcal/mol, ΔE = -1.3 ± 0.7 kcal/mol
  O=C=C=CC1(Cl)CCC1=S   barrier 47.3 ± 2.1 kcal/mol, ΔE = 1.3 ± 0.7 kcal/mol
  C/C=C(\S)C(Cl)=C=C=C=O   barrier 60.3 ± 0.8 kcal/mol, ΔE = 4.0 ± 0.7 kcal/mol  ([1,3] hydrogen shift)